Isomers by computed energy, kcal/mol (electronic energies, gas phase; best shapes found; machine-learned potential, ±0.5 kcal/mol)

isomer,energy
CC(=N)C(C)C=O,0.0
CO/C=C\C(C)=N,17.5
C=C(N)/C=C\OC,20.6
COC=C=C(C)N,34.7

---

isomer,energy
CCC(/C=N/O)CO,0.0
OCC1CCN(O)C1,0.8
CCC(C=O)CNO,4.5
CCC(CO)CN=O,17.7

---

isomer,energy
C=C(N[SiH3])C(C)=O,0.0
C=C(N=[SiH2])C(C)O,37.9
CC1(O)C/C1=N/[SiH3],42.5

---

isomer,energy
C#CO[SiH3-]O,0.0
C#C[SiH3-]OO,82.0
[CH-]=C([SiH3])OO,115.3